Retro-[4+2] cycloaddition, calculated barrier and reaction energy (gas phase, electronic energies; products apart; closed-shell steps only; from a machine-learned potential)

(barrier, reaction energy; kJ/mol)
CC1=C=CCCC1Cl → C=CC#CC.C=CCl: 203 ± 2, 73 ± 2
CC1CSC=C/C1=C\O → C=CC.OC=C=CC=S: 333 ± 3, 259 ± 3
C/N=C1\N=NCC=C1[SiH3] → C=CC([SiH3])=C=NC.N#N: 76 ± 3, -134 ± 3
O=C=C1N=NCNC1=O → C=NN=C=C=O.N=C=O: 297 ± 3, 208 ± 3
CC[C@@H](O)[C@H]1OC=C=NC1=O → CCC(O)C=C=O.N#CC=O: 127 ± 9, -84 ± 3
O=C=C1N=NCNC1=O → C=[NH+]C([O-])=C=C=O.N#N: 107 ± 3, -17 ± 3